[1,2] hydrogen shift: 12 computed examples (gas phase, electronic energies; closed-shell steps only; ±0.6 kcal/mol)

barrier, reaction energy in kcal/mol
- Cn1[c-][n+](C)cc1C1CC1 → CN1[C]C(C2CC2)N(C)[C]1: 64.0, 48.2
- FC1=C(Br)OBC1 → FC1C=[BH-][O+]=C1Br: 53.6, 39.8
- CN1C=C=CC(O)=C1 → C[n+]1[c-]ccc(O)c1: 62.9, -12.2
- C=C1CCSCN1C → C=C1CCSC[NH+]1[CH2-]: 87.7, 66.3
- CC1=CNCC1(C)C → CC1[C]NCC1(C)C: 60.9, 29.3
- C1N=NC2(CO2)O1 → C1=[NH+][N-]C2(CO2)O1: 58.8, 18.3
- CC(N)C#CC(N)=O → CC(=[NH2+])C=C=C(N)[O-]: 59.6, 19.2
- CCCC(=O)c1cc[nH]n1 → CCCC(=O)C1=N[NH2+][C-]=C1: 91.8, 74.5
- CC1(N)CNC=N1 → CC1(N)CN[C]N1: 69.2, 23.1
- CC[C@@H]1C[C@H](C)C(N)=N1 → CCC1=[NH+][C-](N)C(C)C1: 82.2, 47.8
- COCC1(F)N=CNO1 → COCC1(F)N=C[N-][OH+]1: 54.1, 32.8
- CC(CF)C/C=N\O → CC(CF)C[C]NO: 78.0, 40.4